Calculated reaction path (gas phase, no zero-point energy; ±0.6 kcal/mol)

CC[C@@]12CC1=CC[C@H]2C → C/C=C1\CC=CCC1C

Reactant (Å):
C -1.29 2.21 0.10
C -1.24 0.84 -0.56
C -0.50 -0.20 0.26
C -1.34 -0.84 1.38
C -0.94 -1.61 0.19
C -0.01 -2.44 -0.29
C 1.15 -1.59 -0.80
C 1.03 -0.35 0.14
C 1.82 0.86 -0.33
H -1.78 2.14 1.07
H -0.30 2.62 0.26
H -1.86 2.92 -0.51
H -0.77 0.92 -1.55
H -2.25 0.48 -0.74
H -0.89 -1.14 2.32
H -2.35 -0.45 1.47
H 0.02 -3.51 -0.19
H 2.11 -2.10 -0.70
H 1.04 -1.30 -1.85
H 1.41 -0.66 1.12
H 1.79 1.67 0.40
H 1.44 1.24 -1.28
H 2.87 0.59 -0.48

Transition state (Å), 41 kcal/mol above it:
C -1.96 1.98 0.65
C -0.91 1.16 -0.08
C -0.01 0.29 0.60
C -0.75 -0.71 1.38
C -1.18 -1.33 0.02
C -0.24 -1.92 -0.72
C 1.19 -1.70 -0.26
C 1.31 -0.18 0.03
C 1.73 0.57 -1.23
H -2.36 1.46 1.52
H -1.54 2.93 0.99
H -2.79 2.21 -0.02
H -0.51 1.67 -0.95
H -1.59 0.04 -0.48
H -0.14 -1.41 1.95
H -1.58 -0.35 1.97
H -0.45 -2.35 -1.69
H 1.40 -2.27 0.65
H 1.93 -2.01 -1.00
H 2.08 -0.03 0.80
H 1.77 1.65 -1.07
H 1.03 0.37 -2.05
H 2.72 0.24 -1.54

Product (Å), at -48 kcal/mol:
C -0.71 1.98 2.26
C 0.20 1.46 1.20
C -0.06 0.50 0.29
C -1.36 -0.24 0.19
C -1.16 -1.70 -0.13
C 0.03 -2.22 -0.44
C 1.28 -1.41 -0.54
C 0.99 0.08 -0.71
C 0.53 0.39 -2.14
H -1.64 1.42 2.34
H -0.22 1.96 3.23
H -0.98 3.02 2.06
H 1.18 1.92 1.16
H -2.03 -2.34 -0.09
H -1.94 -0.15 1.11
H -1.98 0.21 -0.60
H 0.10 -3.29 -0.63
H 1.89 -1.57 0.36
H 1.89 -1.76 -1.38
H 1.90 0.65 -0.51
H 0.31 1.44 -2.26
H -0.36 -0.19 -2.40
H 1.32 0.12 -2.85

Bond lengths, start to saddle to product (Å; atoms in order): C2-H14 1.09, 1.38, 4.58; C3-C5 1.47, 2.09, 2.50; C5-H14 2.63, 1.51, 1.08


NC(=O)C1C=CCOO1 → NC(=O)C(O)/C=C\C=O

Reactant (Å):
C -0.95 -0.34 -1.99
C 0.48 -0.70 -1.73
C 1.10 -0.24 -0.64
C 0.33 0.56 0.36
O -1.07 0.35 0.19
O -1.36 0.74 -1.18
C 0.69 0.17 1.79
N -0.34 0.03 2.64
O 1.86 0.05 2.10
H -1.61 -1.20 -1.84
H -1.09 0.03 -3.01
H 0.99 -1.32 -2.45
H 2.14 -0.44 -0.43
H 0.55 1.63 0.26
H -1.29 0.08 2.31
H -0.15 -0.24 3.58

Transition state (Å), 42 kcal/mol above it:
C -0.84 0.12 -2.38
C 0.53 -0.22 -1.86
C 0.94 -0.13 -0.59
C 0.08 0.30 0.57
O -1.22 -0.01 0.53
O -1.10 1.46 -2.45
C 0.67 -0.29 1.93
N -0.26 -0.44 2.88
O 1.85 -0.50 2.04
H -1.61 -0.25 -1.68
H -1.04 -0.37 -3.34
H 1.26 -0.52 -2.60
H 1.97 -0.34 -0.34
H 0.22 1.38 0.78
H -1.22 -0.28 2.65
H 0.02 -0.77 3.79

Product (Å), at -58 kcal/mol:
C -0.44 0.48 -2.57
C 0.62 -0.33 -1.96
C 0.84 -0.45 -0.64
C 0.01 0.18 0.45
O -1.34 -0.24 0.44
O -1.39 0.98 -1.98
C 0.62 -0.14 1.81
N -0.28 -0.38 2.79
O 1.83 -0.11 1.97
H -1.73 0.18 -0.35
H -0.34 0.64 -3.65
H 1.29 -0.81 -2.65
H 1.71 -1.00 -0.30
H 0.07 1.27 0.35
H -1.24 -0.49 2.54
H 0.06 -0.62 3.70

Changing bonds at start, saddle and product (Å; atoms numbered as listed): C1-H10 1.09, 1.10, 2.58; O5-O6 1.45, 3.33, 2.71; O5-H10 2.61, 2.26, 0.97